C=CC(N)=O with 6 partners: lowest computed barriers found (gas phase, no zero-point energy; relative to separate molecules; closed-shell steps only)

| partner | products | barrier (kcal/mol) | reaction energy (kcal/mol) |
|---|---|---|---|
| methylamine | CNC/C=C(/N)O | 15.4 ± 0.5 | -1.3 ± 0.5 |
| hydrogen fluoride | N/C(O)=C/CF | 23.4 ± 0.4 | 8.6 ± 0.4 |
| N,N-dimethylvinylamine | C=CC(=N)OC(C)N(C)C | 30.5 ± 0.7 | -2.4 ± 0.7 |
| hydrazine | NNCCC(N)=O | 40.2 ± 0.5 | -19.7 ± 0.5 |
| phosphine | NC(=O)CCP | 41.5 ± 0.4 | -25.2 ± 0.4 |
| trimethylphosphine | CCC(C(N)=O)P(C)C | 68.7 ± 2.1 | -24.5 ± 0.6 |